Loss of hydrogen: 10 computed examples (electronic energies, gas phase; products apart; closed-shell steps only; ±0.5 kcal/mol)

(reaction energy, barrier; kcal/mol)
- [BH3-][O+]1CC1CBr → BOC/C=C\Br.[H][H]: -22, 41
- F[C@H]1N=CC[C@@]1(F)Br → FC1=NC=CC1(F)Br.[H][H]: +39, 70
- O[C@H]1N[C@H]1CCl → O=C1NC1CCl.[H][H]: +29, 94
- CC[C@H]([SiH3])[C@H](O)[C@H](O)F → CC[C@@H]1[SiH2]O[C@H](F)[C@H]1O.[H][H]: -8, 48
- CN(CO)C(N)=S → CN(C=O)C(N)=S.[H][H]: +14, 91
- NC1=CCC(O)OCC1(Cl)Cl → N=C1C=CC(O)OCC1(Cl)Cl.[H][H]: +36, 88
- CCOC(C)(C)BO → CC1(C)OCCB1O.[H][H]: +13, 53
- CN/C(C)=C\P → C/N=C(\C)C=P.[H][H]: +32, 50
- O[BH2-][NH2+]CBr → NC(Br)BO.[H][H]: +11, 65
- O[BH2-][NH2+]CBr → [H][H].[O-]B[NH2+]CBr: +24, 64